Loss of acetic acid, calculated barrier and reaction energy (gas phase, electronic energies; products apart; closed-shell steps only; ±0.6 kcal/mol)

(barrier, reaction energy; kcal/mol)
CC(O)OOC(=S)C(=O)Cl | CC(=O)O.O=C(S)C(=O)Cl | 21.1 | -76.2
C=CC(CF)OC(C)=O | C=C=CCF.CC(=O)O | 64.2 | +25.6
C=CC(OC(C)=O)C(F)F | C=CC=C(F)F.CC(=O)O | 64.0 | +14.4
CN(/C=C/F)C(C)(O)O | CC(=O)O.CN/C=C/F | 39.6 | -1.5
C=CC(OC(C)=O)OC(=O)CC#CC | C=C=COC(=O)CC#CC.CC(=O)O | 63.2 | +31.9
C=CCC(C=C)OC(C)=O | C=C=CCC=C.CC(=O)O | 79.4 | +26.5